Isomers by computed energy, kJ/mol (gas phase, electronic energies; best shapes found; from a machine-learned potential, ±3 kJ/mol)

isomer,energy
C/C(=[NH+]\CP)C(C)SC#C[O-],0
C/C(NCP)=C(/C)SC#CO,30
C=C(NCP)/C(C)=[S+]\[C-]=C\O,106

isomer,energy
C[C@H]1NC(C)(C)O[C@H]1C,0
C=CNC(C)(C)OCC,80
[CH-]=C[NH2+]C(C)(C)OCC,356

isomer,energy
C=CC(O)/C=N\N=C\N(C)C,0
C=C[C@H](O)[C@H](/C=N/C)/N=N/C,34
C=C[C@H](O)[C@H]1N=N[C@H]1N(C)C,97

isomer,energy
O=C/C=C(/NCS)C(S)Cl,0
SCNC1=CCOC1(S)Cl,8
OC/C=C(/NCS)C(=S)Cl,49
SCN/C(=C(\S)Cl)C1CO1,111
[S-]C/[NH+]=C(/[C@H]1CO1)[C@H](S)Cl,207
[S-]C[NH2+]/C(=C(\S)Cl)C1CO1,226